Calculated reaction path (electronic energies, gas phase; machine-learned potential, ±0.7 kcal/mol)

BC1=CC=NCC1(N)NC → C[NH2+]C12CN=CC=C1[BH2-]N2

Reactant (Å):
B 0.74 2.05 0.67
C -0.14 0.99 -0.03
C -1.01 1.38 -0.99
C -1.92 0.42 -1.62
N -1.81 -0.85 -1.52
C -0.67 -1.34 -0.76
C -0.21 -0.47 0.41
N -1.12 -0.49 1.55
N 1.04 -1.02 0.93
C 2.21 -0.86 0.09
H 1.46 1.77 1.57
H 0.69 3.17 0.28
H -1.06 2.42 -1.30
H -2.74 0.80 -2.22
H -0.91 -2.33 -0.38
H 0.15 -1.47 -1.48
H -1.21 -1.45 1.87
H -2.04 -0.17 1.28
H 1.19 -0.57 1.82
H 3.09 -1.16 0.65
H 2.37 0.17 -0.27
H 2.15 -1.50 -0.79

Transition state (Å), 52.3 kcal/mol above it:
B 0.24 2.13 1.21
C -0.25 1.23 0.07
C -1.05 1.72 -0.92
C -1.72 0.83 -1.85
N -1.55 -0.44 -1.91
C -0.50 -1.00 -1.08
C -0.21 -0.26 0.23
N -0.98 -0.57 1.40
N 1.09 -0.75 0.87
C 1.95 -1.73 0.20
H 0.95 1.71 2.08
H -0.02 3.29 1.21
H -1.28 2.78 -0.96
H -2.47 1.25 -2.51
H -0.77 -2.04 -0.85
H 0.40 -1.02 -1.70
H 0.28 -1.09 1.70
H -1.98 -0.65 1.25
H 1.63 0.06 1.19
H 2.76 -1.99 0.88
H 2.36 -1.34 -0.72
H 1.37 -2.62 -0.01

Product (Å), at +15.4 kcal/mol:
B -0.26 1.45 1.74
C -0.36 1.14 0.14
C -0.78 1.47 -1.09
C -0.94 0.40 -2.08
N -1.03 -0.86 -1.84
C -1.05 -1.26 -0.43
C -0.31 -0.32 0.49
N -0.69 -0.13 1.88
N 1.16 -0.73 0.62
C 1.95 -0.81 -0.62
H 0.90 1.57 2.11
H -0.99 2.26 2.24
H -0.98 2.49 -1.40
H -0.98 0.68 -3.13
H -2.10 -1.28 -0.11
H -0.68 -2.28 -0.36
H 1.16 -1.60 1.15
H -1.69 -0.25 1.97
H 1.52 -0.00 1.26
H 2.98 -1.06 -0.38
H 1.89 0.16 -1.11
H 1.52 -1.57 -1.27

Changing bonds at start, saddle and product (Å; atoms numbered as listed): N8–H17 1.01, 1.40, 2.47; B1–N8 3.27, 2.97, 1.64; N9–H17 2.48, 1.21, 1.02